Isomers, calculated energies in kcal/mol (electronic energies, gas phase; best shapes found; machine-learned potential)

isomer,energy
CC(N)C(C)(C)C(=O)Cl,0.0
CC(C)(C=O)C(N)CCl,10.7 ± 0.6
C[C@@H]1N[C@@](O)(Cl)C1(C)C,15.3 ± 0.6
C[C@@H]1N[C@](O)(Cl)C1(C)C,16.1 ± 0.6

isomer,energy
CCCC1=NCSC1=C=S,0.0
C=N/C(CCC)=C1\SC1=S,27.1 ± 2.1
C=NC12CCCSC1=C2S,40.9 ± 2.1
C=NC1(CCC)C(=S)C1=S,51.8 ± 2.1
C=NC12CC(C)[SH+]C1=C2[S-],75.1 ± 2.1

isomer,energy
CCN(CC=O)C(F)(Cl)Cl,0.0
CCN(/C=C/O)C(F)(Cl)Cl,5.3 ± 0.7
C/C=[N+](\[CH-]CO)C(F)(Cl)Cl,48.5 ± 0.8

isomer,energy
S=C1NCC=C1Br,0.0
S=C1CNC=C1Br,9.0 ± 0.5
S=C=C(Br)C1CN1,50.3 ± 0.5
N=CCSC#CBr,53.6 ± 0.5
SC1=C(Br)C2CN12,62.9 ± 0.5